Easiest reactions found, calculated (gas phase, no zero-point energy; reactants and products apart)

reactant: CC/N=C\CC[SiH2]N
product: CCNC1CC[SiH2]N1
barrier: 215 ± 2 kJ/mol
reaction energy: -32 ± 2 kJ/mol

reactant: CC/N=C\CC[SiH2]N
product: C=C/N=C/C.C[SiH2]N
barrier: 318 ± 9 kJ/mol
reaction energy: +62 ± 2 kJ/mol

reactant: CC/N=C\CC[SiH2]N
product: CC/C=N\CC.N=[SiH2]
barrier: 366 ± 2 kJ/mol
reaction energy: +217 ± 2 kJ/mol

reactant: CC/N=C\CC[SiH2]N
product: CC/N=C\N[SiH2]CC
barrier: 427 ± 3 kJ/mol
reaction energy: -17 ± 2 kJ/mol

reactant: C1N[C@H]2O[C@@H]12.O=C1N=CC1S
product: N=C[C@H](S)C(=O)N1C[C@@H]2O[C@@H]21
barrier: 129 ± 3 kJ/mol
reaction energy: -149 ± 3 kJ/mol

reactant: C1N[C@H]2O[C@@H]12.O=C1N=CC1S
product: O=C1[C@@H](S)[C@@H]2[C@H]3CN[C@H](O3)N12
barrier: 141 ± 3 kJ/mol
reaction energy: -302 ± 3 kJ/mol

reactant: C1N[C@H]2O[C@@H]12.O=C1N=CC1S
product: O=C1N=C[C@H](S)[C@H]2CN[C@H]2O1
barrier: 264 ± 4 kJ/mol
reaction energy: -287 ± 3 kJ/mol